Isomers, calculated energies in kcal/mol (gas phase, no zero-point energy; best shapes found; machine-learned potential)

isomer,energy
C/N=N/C[N+](=O)[O-],0.0
C/N=N/C=[N+](\[O-])O,9.3 ± 0.5
C=NN(C)ON=O,25.5 ± 0.5

isomer,energy
N#CC1=NOCS1,0.0
N#C/C=N/OC=S,10.0 ± 0.5
N#CC1(N=O)CS1,22.1 ± 0.5
N#CC(=S)N1CO1,30.8 ± 0.5
C=[S+]/C(C#N)=N\[O-],43.9 ± 0.5
N#C[C-]1NOC=[S+]1,49.2 ± 0.6
N=C=C1[N-]OC=[S+]1,62.3 ± 2.1

isomer,energy
C/C(=C/C#CS)CC(C)N,0.0
C/C(C=C=CS)=C\C(C)N,1.0 ± 0.7
CC1=C[C@H]([C]S)[C@](C)(N)C1,15.9 ± 0.7

isomer,energy
C=C/N=C/C(N)=O,0.0
C=CN(N)C=C=O,57.4 ± 0.5
C=C[N+](=N)/C=C/[O-],59.4 ± 0.5

isomer,energy
COC(=O)C(N)(C#N)CC(=O)O,0.0
COC(=O)C(N)(C#N)C=C(O)O,24.4 ± 0.8
COC(=O)C1(C#N)CC(O)(O)N1,24.9 ± 0.8

isomer,energy
O=C=NCSCCl,0.0
C=NC(=O)SCCl,10.3 ± 0.5
C=NC(=S)OCCl,23.0 ± 0.5
C=NC(=O)[S+]([CH2-])Cl,47.7 ± 0.5
[CH]/N=C(/O)SCCl,62.6 ± 0.5